Addition: 10 computed examples (gas phase, electronic energies; relative to separate molecules; closed-shell steps only; machine-learned potential)

reaction energy in kcal/mol
C=CCO.NO | CC(CO)NO | -25.4 ± 0.4
C/C=C(\Cl)CN.C=CC(=O)SO | CC(CCC(=O)SO)/C(Cl)=C\N | -29.9 ± 0.8
C=Cc1ccc(Cl)cc1.NO | CC(ON)c1ccc(Cl)cc1 | -17.6 ± 0.8
C#CC=C.NN | C#CCCNN | -19.0 ± 0.4
C=CC=C.C=CS(C)=O | C=CS(=O)CC/C=C\C | -22.5 ± 0.6
C=C.CN | CCNC | -20.8 ± 0.3
C=CCOC.CO | COCC(C)OC | -19.3 ± 0.3
C#N.C=CCCO | C=NC/C=C\CO | -0.6 ± 0.5
C1=CCC=C1.C=CC1CCC1 | C1=CC(CC=C2CCC2)CC1 | -19.9 ± 0.4
C=CC(C)C.C=CO | C=COCCC(C)C | -15.4 ± 0.3